[R][SiH2]Cl with hydroxyborane: calculated barriers against R (electronic energies, gas phase; relative to separate molecules; lowest routes found; machine-learned potential, ±2 kJ/mol)

R = isopropenyl: BO.C=C(C)[SiH2]Cl → C=C(C)[SiH](Cl)BO.[H][H]

barrier, kJ/mol
BO.Cl[SiH2]Br → OB[SiH](Cl)Br.[H][H]: 140
BO.FC(F)[SiH2]Cl → OB[SiH](Cl)C(F)F.[H][H]: 129
BO.[SiH3]Cl → OB[SiH2]Cl.[H][H]: 140
BO.C=C(C)[SiH2]Cl → C=C(C)[SiH](Cl)BO.[H][H]: 128
BO.C[Si](C)(C)[SiH2]Cl → C[Si](C)(C)[SiH](Cl)BO.[H][H]: 118